Calculated reaction energies (gas phase, electronic energies; ±0.5 kcal/mol)

reaction, reaction energy (kcal/mol)
N#C/C(O)=C\C=O >> N=C1OC=CC1=O  -6.3
N#C/C(O)=C\C=O >> N#CC(O)=C=CO  25.6
N#C/C(O)=C\C=O >> N#CC(O)C=C=O  7.7